[1,4] shift of a group: 6 computed examples (gas phase, no zero-point energy; closed-shell steps only; machine-learned potential)

(barrier; kcal/mol)
C=NNSC=S → S=CC/N=[NH+]\[S-]: 35.1 ± 0.4
C=C1/C(=C/SBr)C1C → C=[C-]C1=C[S+](Br)C1C: 36.0 ± 0.7
C[Si]1([BH2-][O+]2CP(S)C2)CO1 → C[Si]12[BH2-]OCP(S)C[O+]1C2: 37.8 ± 0.7
C=NC(N)C(=O)N(N)C(N)=O → C=NC([NH2+]C(N)=O)/C([O-])=N/N: 42.0 ± 0.8
CC(=C=S)OC1CO1 → CC1=C([S-])OCC=[O+]1: 42.5 ± 2.1
CC(=O)OC(=[NH2+])CC(F)F → C/C(O[C]N)=[O+]/CC(F)F: 94.6 ± 0.7